Easiest reactions found, calculated (electronic energies, gas phase; products apart, ions in contact; closed-shell steps only; machine-learned potential)

Reactions of NCOCCO
- C=N.OCCO: barrier 253 ± 2 kJ/mol, ΔE = 81 ± 2 kJ/mol
- C1COCO1.N: barrier 293 ± 2 kJ/mol, ΔE = 37 ± 2 kJ/mol  (loss of ammonia)
- C=CO.NCO: barrier 323 ± 2 kJ/mol, ΔE = 55 ± 2 kJ/mol
- C=COCN.O: barrier 324 ± 2 kJ/mol, ΔE = 39 ± 2 kJ/mol  (loss of water)
- C1COCN1.O: barrier 341 ± 2 kJ/mol, ΔE = 15 ± 2 kJ/mol  (loss of water)
- C1CO1.NCO: barrier 341 ± 2 kJ/mol, ΔE = 127 ± 2 kJ/mol
- NCOCC=O.[H][H]: barrier 407 ± 2 kJ/mol, ΔE = 119 ± 2 kJ/mol  (loss of hydrogen)
- C=O.COCN: barrier 446 ± 2 kJ/mol, ΔE = 92 ± 2 kJ/mol  (loss of formaldehyde)

---

Reactions of OOC(O)CS
- C=[SH+].O=CO.[OH-]: barrier 198 ± 9 kJ/mol, ΔE = 135 ± 9 kJ/mol

---

Reactions of CC1OC/C1=C(/O)Br
- Br.CC1OCC1=C=O: barrier 187 ± 3 kJ/mol, ΔE = 60 ± 2 kJ/mol  (loss of hydrogen bromide)
- C[C@@H]1OC[C@@H]1C(=O)Br: barrier 242 ± 2 kJ/mol, ΔE = -87 ± 2 kJ/mol  ([1,3] hydrogen shift)
- C.O=C(Br)C1=COC1: barrier 259 ± 2 kJ/mol, ΔE = 8 ± 2 kJ/mol  (loss of methane)
- C=C/C(CO)=C(\O)Br: barrier 263 ± 2 kJ/mol, ΔE = -40 ± 2 kJ/mol
- C=C=C(O)Br.CC=O: barrier 270 ± 2 kJ/mol, ΔE = 85 ± 2 kJ/mol  (retro-[2+2] cycloaddition)